Easiest reactions found, calculated (electronic energies, gas phase; products apart; closed-shell steps only; machine-learned potential)

Reactions of NCC1(N=S)CCC1
1. C=N.SN=C1CCC1; barrier 25 ± 2 kcal/mol, ΔE 7 ± 2 kcal/mol
2. [NH2+]=CC1(N[S-])CCC1; barrier 36 ± 2 kcal/mol, ΔE 5 ± 2 kcal/mol
3. C1CC2(C1)CNSN2; barrier 40 ± 2 kcal/mol, ΔE -17 ± 2 kcal/mol


Reactions of C#CS/C=C(\O)CC
1. C=C=[S+]/C=C(\[O-])CC; barrier 31 ± 1 kcal/mol, ΔE 20 ± 1 kcal/mol
2. C=C1SC1/C(O)=C/C; barrier 48 ± 1 kcal/mol, ΔE -11 ± 1 kcal/mol
3. C#C.C/C=C(\O)C=S; barrier 70 ± 1 kcal/mol, ΔE 17 ± 1 kcal/mol
4. C#CSCC(=O)CC; barrier 73 ± 1 kcal/mol, ΔE -6 ± 1 kcal/mol


Reactions of C#CC(=O)C(=O)C(N)=O
1. C#CC(=O)C(=O)C(=N)O; barrier 51 ± 1 kcal/mol, ΔE 13 ± 1 kcal/mol
2. C#CC(=O)C1(O)NC1=O; barrier 56 ± 1 kcal/mol, ΔE 34 ± 1 kcal/mol
3. C#CC1(O)OC(=N)C1=O; barrier 62 ± 1 kcal/mol, ΔE 26 ± 1 kcal/mol
4. C=C1OC(=N)C(=O)C1=O; barrier 77 ± 1 kcal/mol, ΔE -10 ± 1 kcal/mol
5. NC12OC=C=C(O1)C2=O; barrier 82 ± 1 kcal/mol, ΔE 77 ± 1 kcal/mol


Reactions of C=CC(C)(O)B(C)C
1. C=C[B-](C)(C)C(C)=[OH+]; barrier 20 ± 1 kcal/mol, ΔE 17 ± 1 kcal/mol
2. C=CC(=C)B(C)C.O; barrier 67 ± 1 kcal/mol, ΔE 10 ± 1 kcal/mol
3. CB(C)[C@@]1(C)O[C@H]1C; barrier 70 ± 1 kcal/mol, ΔE 6 ± 1 kcal/mol
4. C=C=C(C)B(C)C.O; barrier 73 ± 1 kcal/mol, ΔE 17 ± 1 kcal/mol
5. C=C.CB(C)C(C)=O; barrier 88 ± 1 kcal/mol, ΔE 17 ± 1 kcal/mol


Reactions of CNC1=C(F)CC[SiH2]1
1. CNC1=C=CC[SiH2]1.F; barrier 92 ± 1 kcal/mol, ΔE 54 ± 1 kcal/mol
2. C/C=C(/F)C(=[SiH2])NC; barrier 97 ± 1 kcal/mol, ΔE 42 ± 1 kcal/mol
3. CN[C@@H]1[Si@H]2CC[C@@]12F; barrier 108 ± 2 kcal/mol, ΔE 44 ± 1 kcal/mol


Reactions of C#CCOC1CC=N1
1. C#CCO/C=N/C=C; barrier 26 ± 1 kcal/mol, ΔE -16 ± 1 kcal/mol
2. C=C=C.O=C1CC=N1; barrier 46 ± 1 kcal/mol, ΔE -6 ± 1 kcal/mol
3. C1=CO[C@@H]2C[C@H](C=1)N2; barrier 48 ± 1 kcal/mol, ΔE 2 ± 1 kcal/mol
4. C#CC=O.C1=NCC1; barrier 50 ± 1 kcal/mol, ΔE 11 ± 1 kcal/mol


Reactions of C=C=CCC(S)CN
1. C=C1CCC(CN)S1; barrier 51 ± 1 kcal/mol, ΔE -33 ± 1 kcal/mol
2. C#CC.C=C(S)CN; barrier 55 ± 1 kcal/mol, ΔE 21 ± 1 kcal/mol
3. C=C=C/C=C/CN.S; barrier 68 ± 1 kcal/mol, ΔE 18 ± 1 kcal/mol
4. C=C=CCC=S.CN; barrier 75 ± 1 kcal/mol, ΔE 25 ± 1 kcal/mol
5. C=C=CC.NCC=S; barrier 78 ± 1 kcal/mol, ΔE 23 ± 1 kcal/mol
6. C=C=CC[CH-][SH2+].C=N; barrier 84 ± 1 kcal/mol, ΔE 91 ± 1 kcal/mol


Reactions of CCC1=NC1O
1. CCC(=N)C=O; barrier 33 ± 2 kcal/mol, ΔE -26 ± 1 kcal/mol
2. CC/C=N/C=O; barrier 47 ± 1 kcal/mol, ΔE -27 ± 1 kcal/mol
3. CCC(=N)[C]O; barrier 49 ± 1 kcal/mol, ΔE 24 ± 1 kcal/mol
4. C/C=C1C=N/1.O; barrier 71 ± 1 kcal/mol, ΔE 31 ± 1 kcal/mol
5. C[C@@H]1C(=N)[C@@H]1O; barrier 79 ± 2 kcal/mol, ΔE 8 ± 1 kcal/mol